Loss of hydrogen fluoride, calculated reaction energy (gas phase, electronic energies; products apart; closed-shell steps only; machine-learned potential, ±0.02 eV)

(reaction energy; eV)
CCC(F)S>>CCC=S.F  0.53
CC1=C[C@](N)(F)[C@H]1O>>CC1=CC(=N)C1O.F  0.68
C=C1C[C@H](F)[C@@H]1S>>C=C1C=CC1S.F  0.65
COP(F)C(C)C>>COP1CC1C.F  1.97
C/C(F)=C(\C)C(=S)CCN>>C=C=C(C)C(=S)CCN.F  1.01
C=C1N=CC1(F)CS>>C=C1N=C/C1=C\S.F  0.49
C[C@H]1C(=O)[C@H]1[C@H](F)SN>>C[C@H]1C(=O)[C@H]1C=S=N.F  1.20
OP(F)C1=COC1>>F.O=PC1=COC1  1.50
C=C(SC)C(C)(F)SNC>>C=C(SC)[C-](C)/[S+]=N/C.F  1.16
CCC(=O)C(N)F>>CCC(=O)C=N.F  0.62